Computed reactions, easiest found (electronic energies, gas phase; ±0.6 kcal/mol)

OC1=C2CC2=NC1(Cl)Br

| product | barrier (kcal/mol) | reaction energy (kcal/mol) | kind |
|---|---|---|---|
| OC1(Cl)C(Br)=NC2=C1C2 | 25.6 | -0.7 | [1,5] shift of a group |